Isomers, calculated energies in kcal/mol (electronic energies, gas phase; best shapes found; machine-learned potential, ±0.6 kcal/mol)

isomer,energy
C=N/C(C#N)=C/C,0.0
C=N/C(C#N)=C\C,0.4
CC1CN=C1C#N,8.7
CC1C=NC1=C=N,37.7
C=CCN=C=C=N,51.4

isomer,energy
C=C1CC(F)(Cl)C1,0.0
C#CCC(C)(F)Cl,5.8
FC[C@]12C[C@]1(Cl)C2,28.7

isomer,energy
COC(Br)(CF)CS,0.0
CO[C@@H](CF)[C@@H](S)Br,6.5
COCC(S)(Br)CF,7.2

isomer,energy
C[C@H]1[C@]2(C)CS[C@@]1(C)CO2,0.0
C=C1CS[C@@](C)(CO)[C@H]1C,10.2
C[C@H]1[C@@]2(C)CS[C@]1(CO)C2,17.6
C/C=C(\C)CS/C(C)=C/O,25.1
C=C(CS)C(C)/C(C)=C/O,27.8
C=C(CS)C(C)/C(C)=C\O,28.8
C=C(CO)SC/C(C)=C\C,30.5
C[C@H]1[C@@H]2COC[C@]1(C)SC2,83.3